Loss of hydrogen chloride: 10 computed examples (gas phase, no zero-point energy; products apart; closed-shell steps only; ±3 kJ/mol)

reaction energy in kJ/mol
CC(C)CC(C)(Cl)Br | C=C(Br)CC(C)C.Cl | 75
C[C@@]1(O)C[C@@H](CCl)[C@H]1F | C=C1C[C@@](C)(O)[C@@H]1F.Cl | 74
CCC(Cl)=C=C(C)S | CCC#CC(C)=S.Cl | 53
CC(C)=C(C[C@@H](C)Cl)[C@@H](C)O | C/C=C/C(=C(C)C)C(C)O.Cl | 85
CC(C)=C1NOC1(C)Cl | C=C(C)C1=C(C)ON1.Cl | 84
C[C@@H](CCF)[C@@H](O)Cl | C/C(=C\O)CCF.Cl | 79
C=C/C=C(/C)C(C)(N)Cl | C=C=C/C(C)=C(\C)N.Cl | 111
NC1=NCC(O)=C=C1Cl | Cl.Nc1c#cc(O)cn1 | 67
Cl[C@@H]1PS[C@H]1Cl | Cl.ClC1=CSP1 | 78
C=NC(O)(Cl)C#N | C=NC(=O)C#N.Cl | 16